Calculated reaction path (gas phase, electronic energies; from a machine-learned potential, ±0.03 eV)

NN[C@@H]1[C@H]2CCO[C@]1(O)C2 → N[NH2+][CH-]C1CCOC(=O)C1

22
reactant, positions in Å
N 2.68 -0.93 -0.98
N 1.46 -0.27 -1.32
C 0.40 -0.48 -0.36
C -0.94 0.15 -0.80
C -2.04 -0.34 0.14
C -1.44 -0.55 1.54
O -0.35 0.33 1.83
C 0.41 0.66 0.70
O 1.61 1.14 1.18
C -0.43 1.51 -0.28
H 3.10 -0.39 -0.23
H 2.47 -1.84 -0.58
H 1.19 -0.62 -2.23
H 0.38 -1.51 0.01
H -1.22 0.07 -1.85
H -2.46 -1.29 -0.20
H -2.84 0.39 0.17
H -1.09 -1.58 1.64
H -2.18 -0.38 2.32
H 1.99 1.68 0.49
H 0.18 2.02 -1.01
H -1.16 2.18 0.18

22
transition state, 1.49 eV above the reactant
N 2.71 -0.90 -0.68
N 1.54 -0.18 -1.15
C 0.30 -0.64 -0.49
C -0.95 0.16 -0.77
C -1.98 -0.32 0.27
C -1.31 -0.48 1.64
O -0.33 0.51 1.96
C 0.41 0.93 0.88
O 1.58 1.31 1.04
C -0.47 1.51 -0.25
H 2.79 -0.57 0.29
H 2.41 -1.87 -0.62
H 1.57 -0.20 -2.17
H 0.25 -1.72 -0.60
H -1.38 0.17 -1.78
H -2.40 -1.29 -0.01
H -2.80 0.40 0.31
H -0.81 -1.45 1.69
H -2.05 -0.43 2.44
H 1.73 0.78 -0.81
H 0.15 2.06 -0.95
H -1.26 2.17 0.12

22
product, 1.25 eV relative to the reactant
N 2.66 -1.23 -1.06
N 1.50 -0.39 -1.23
C 0.30 -0.89 -0.50
C -0.84 0.11 -0.59
C -1.89 -0.24 0.46
C -1.28 -0.25 1.84
O -0.39 0.86 2.13
C 0.31 1.43 1.15
O 1.38 1.94 1.38
C -0.36 1.51 -0.20
H 2.63 -1.42 -0.06
H 2.40 -2.12 -1.48
H 1.42 -0.25 -2.25
H 0.02 -1.82 -1.01
H -1.33 0.18 -1.58
H -2.30 -1.24 0.28
H -2.72 0.47 0.40
H -0.68 -1.15 1.97
H -2.04 -0.20 2.62
H 1.76 0.51 -0.85
H 0.35 1.95 -0.90
H -1.20 2.19 -0.13

Changing bonds at start, saddle and product (Å; atoms numbered as listed): C3–C8 1.56, 2.09, 2.85; O9–H20 0.96, 1.93, 2.67; N2–H20 2.71, 1.04, 1.02


BC1CC(C)=C1N → B/C=C(/N)C(=C)C (ring opening)

17
reactant, positions in Å
B -0.04 2.13 -0.76
C -0.57 0.72 -0.99
C 0.90 0.05 -0.97
C 0.40 -0.75 0.20
C 1.09 -1.73 1.08
C -0.83 -0.21 0.17
N -2.02 -0.40 0.84
H 0.18 2.84 -1.70
H 0.29 2.48 0.33
H -1.11 0.51 -1.91
H 1.74 0.72 -0.76
H 1.10 -0.47 -1.91
H 0.47 -2.02 1.92
H 2.02 -1.32 1.48
H 1.35 -2.65 0.53
H -1.93 -0.90 1.71
H -2.56 0.44 0.96

17
transition state, 0.52 eV above the reactant
B 0.19 1.91 -0.88
C -0.89 0.86 -0.93
C 1.09 0.16 -0.86
C 0.40 -0.54 0.24
C 1.05 -1.44 1.23
C -0.90 -0.18 0.09
N -2.06 -0.72 0.61
H 0.44 2.54 -1.86
H 0.59 2.29 0.18
H -1.55 0.72 -1.78
H 2.09 0.55 -0.68
H 1.00 -0.27 -1.85
H 0.40 -1.63 2.08
H 1.96 -0.97 1.60
H 1.33 -2.40 0.80
H -1.90 -1.42 1.32
H -2.74 -0.05 0.91

17
product, -0.69 eV relative to the reactant
B -0.34 2.18 -1.00
C -1.12 0.89 -0.89
C 1.73 -0.29 -0.53
C 0.67 -0.45 0.27
C 0.81 -0.85 1.71
C -0.70 -0.25 -0.26
N -1.54 -1.29 -0.01
H -0.82 3.10 -1.60
H 0.72 2.31 -0.49
H -2.14 0.84 -1.27
H 2.73 -0.43 -0.16
H 1.61 -0.01 -1.57
H 0.30 -0.13 2.35
H 1.85 -0.90 1.99
H 0.35 -1.82 1.91
H -1.16 -2.20 0.18
H -2.46 -1.27 -0.42

Changing bonds at start, saddle and product (Å; atoms numbered as listed): C2–C3 1.62, 2.10, 3.10


CCN=C=C[C@]1(Cl)C[C@H]1C → CC/N=C1\C=C(Cl)CC1C ([1,3] shift of a group)

22
reactant, positions in Å
C -3.82 1.15 0.63
C -2.49 1.17 -0.10
N -1.40 0.88 0.84
C -0.77 -0.16 0.77
C 0.00 -1.23 0.78
C 1.27 -1.26 0.02
Cl 1.24 -2.43 -1.32
C 2.58 -1.12 0.74
C 2.08 -0.01 -0.15
C 2.80 0.31 -1.43
H -4.63 1.42 -0.04
H -4.02 0.16 1.03
H -3.80 1.85 1.47
H -2.30 2.16 -0.51
H -2.49 0.45 -0.93
H -0.31 -2.10 1.33
H 2.54 -0.99 1.82
H 3.41 -1.70 0.37
H 1.65 0.85 0.36
H 3.20 -0.59 -1.90
H 3.62 0.99 -1.24
H 2.12 0.79 -2.15

22
transition state, 2.08 eV above the reactant
C -3.42 1.28 0.19
C -2.00 1.12 -0.31
N -1.15 0.57 0.76
C -0.48 -0.44 0.61
C 0.03 -1.67 0.36
C 1.40 -1.96 0.32
Cl 1.87 -3.35 -0.60
C 2.48 -1.04 0.81
C 2.07 0.33 0.44
C 1.89 0.72 -0.98
H -4.05 1.71 -0.59
H -3.84 0.31 0.47
H -3.44 1.93 1.06
H -1.58 2.09 -0.58
H -1.96 0.47 -1.19
H -0.67 -2.49 0.28
H 2.59 -1.16 1.89
H 3.42 -1.33 0.34
H 1.79 1.03 1.22
H 2.39 0.01 -1.65
H 2.30 1.71 -1.17
H 0.84 0.75 -1.29

22
product, -1.62 eV relative to the reactant
C -3.18 0.66 0.37
C -2.12 0.66 -0.72
N -0.83 0.99 -0.15
C 0.05 0.07 -0.01
C 0.01 -1.36 -0.35
C 1.15 -1.93 0.07
Cl 1.54 -3.59 -0.10
C 2.10 -0.99 0.75
C 1.42 0.38 0.58
C 2.20 1.30 -0.35
H -4.17 0.50 -0.05
H -2.98 -0.13 1.10
H -3.18 1.61 0.90
H -2.35 1.43 -1.45
H -2.13 -0.30 -1.24
H -0.79 -1.88 -0.84
H 2.22 -1.28 1.80
H 3.08 -1.03 0.29
H 1.28 0.87 1.55
H 2.34 0.83 -1.32
H 3.18 1.54 0.07
H 1.65 2.23 -0.50

Changing bonds at start, saddle and product (Å; atoms numbered as listed): C6–C9 1.50, 2.39, 2.38; C4–C9 3.00, 2.67, 1.52